Calculated relative energies of isomers, kcal/mol (electronic energies, gas phase; best shapes found; machine-learned potential)

| isomer | energy |
|---|---|
| O=C(O)/C(F)=C/S | 0.0 |
| O=C(O)/C(F)=C\S | 1.4 ± 0.5 |
| O=C=C(F)C(O)S | 40.2 ± 0.5 |
| OC1=C(F)C(S)O1 | 50.2 ± 0.5 |

| isomer | energy |
|---|---|
| N=C=CC(N)(O)C=O | 0.0 |
| NC#CC(N)(O)C=O | 13.2 ± 0.6 |
| NC#C[C@]1(N)O[C@@H]1O | 26.9 ± 0.6 |
| N=C=C1[C@H](O)[C@@]1(N)O | 28.0 ± 0.6 |
| N=C=C1[C@H](O)[C@]1(N)O | 28.1 ± 0.6 |

| isomer | energy |
|---|---|
| C=C(C)/C=C/NN | 0.0 |
| CC(C)=CC1NN1 | 8.8 ± 0.5 |
| CC(C)=C[CH-][NH+]=N | 8.8 ± 0.5 |

| isomer | energy |
|---|---|
| CC(=O)/C=C(\[O-])C[SiH3] | 0.0 |
| C=C(/C=C(\C)[O-])O[SiH3] | 6.2 ± 0.6 |
| CC(=O)C/C([O-])=C/[SiH3] | 8.4 ± 0.6 |
| CC(=O)C/C([O-])=C\[SiH3] | 10.1 ± 0.6 |
| C=C([O-])CC(=O)C[SiH3] | 18.8 ± 0.6 |
| CC(O)=C=C([O-])C[SiH3] | 41.4 ± 0.6 |

| isomer | energy |
|---|---|
| C/C(=C\N=O)N=N | 0.0 |
| C=C=NN/C=N/O | 1.6 ± 0.5 |
| C/C(=C/N=O)N=N | 3.2 ± 0.5 |
| CC1=NNC1N=O | 8.5 ± 0.5 |
| CC1=CNN1N=O | 16.5 ± 0.5 |
| CC1N=[NH+]/C1=N/[O-] | 20.1 ± 0.6 |
| CC1=[N+]=NC1N[O-] | 33.7 ± 2.1 |

| isomer | energy |
|---|---|
| CC(=N)/C=C1\CO1 | 0.0 |
| C=C1C=C(CO)N1 | 3.6 ± 0.5 |
| CC1=CC2(CO2)N1 | 11.3 ± 0.5 |
| CC1=CC(CO)=N1 | 23.4 ± 0.5 |